Calculated reactions, lowest barriers found (gas phase, no zero-point energy; products apart, ions in contact; closed-shell steps only; ±0.02 eV)

C/N=C/CCCCl
1. C=CC/C=N/C.Cl; barrier 2.65 eV; energy change 0.83 eV
2. CN/C=C/CCCl; barrier 2.93 eV; energy change 0.12 eV


COCN(C)[N+]#N
1. C/[NH+]=C\OC.N#N; barrier 0.78 eV; energy change -3.48 eV
2. C=NCOC.N#[NH+]; barrier 2.70 eV; energy change 0.63 eV
3. CN1N=[N+](C)CO1; barrier 3.09 eV; energy change 0.12 eV